Calculated reaction path (gas phase, no zero-point energy; from a machine-learned potential, ±0.4 kcal/mol)

CC[C@H]1COC[C@]1(C)OC → C.CC[C@H]1[C@H]2OC[C@]1(C)O2 (loss of methane)

Reactant (Å):
C -1.0 2.5 0.1
C -1.5 1.0 -0.0
C -0.6 -0.0 0.6
C -1.4 -1.3 0.9
O -1.5 -2.0 -0.4
C -0.4 -1.6 -1.1
C 0.4 -0.6 -0.4
C 1.2 0.3 -1.3
O 1.3 -1.4 0.4
C 2.3 -0.7 1.1
H -0.0 2.6 -0.4
H -1.7 3.2 -0.3
H -0.9 2.7 1.2
H -2.5 1.0 0.4
H -1.7 0.8 -1.1
H -0.2 0.4 1.5
H -0.9 -1.9 1.6
H -2.4 -1.1 1.2
H -0.7 -1.2 -2.1
H 0.2 -2.5 -1.3
H 1.7 1.1 -0.7
H 1.8 -0.2 -1.9
H 0.5 0.9 -1.9
H 1.9 0.2 1.7
H 2.8 -1.4 1.8
H 3.1 -0.3 0.5

Transition state (Å), 90.0 kcal/mol above it:
C -0.9 2.5 -0.8
C -1.4 1.1 -0.5
C -0.4 0.3 0.3
C -1.0 -0.8 1.1
O -1.2 -1.8 0.2
C -0.2 -1.7 -0.9
C 0.7 -0.5 -0.5
C 1.3 0.2 -1.6
O 1.7 -1.0 0.3
C 1.2 -1.3 2.5
H 0.1 2.6 -1.3
H -1.6 3.1 -1.4
H -0.8 3.1 0.2
H -2.3 1.1 -0.0
H -1.5 0.6 -1.5
H 0.2 1.0 1.0
H 0.0 -1.1 1.8
H -1.8 -0.7 1.8
H -0.8 -1.5 -1.8
H 0.3 -2.6 -1.0
H 2.0 1.0 -1.3
H 2.0 -0.5 -2.2
H 0.6 0.6 -2.3
H 0.6 -1.2 3.4
H 1.5 -2.3 2.3
H 2.0 -0.6 2.4

Product (Å), at 15.4 kcal/mol:
C -1.5 2.3 -1.6
C -1.9 1.1 -0.7
C -0.7 0.5 -0.0
C -0.7 -0.9 0.6
O -1.2 -1.8 -0.5
C -0.4 -1.3 -1.5
C 0.4 -0.3 -0.8
C 1.6 0.3 -1.5
O 0.7 -1.0 0.4
C 1.8 -1.4 3.8
H -0.9 1.9 -2.4
H -2.4 2.7 -2.0
H -1.0 3.0 -1.0
H -2.6 1.4 0.1
H -2.4 0.3 -1.2
H -0.2 1.2 0.7
H 1.6 -1.3 2.8
H -1.1 -1.2 1.5
H -1.0 -0.9 -2.4
H 0.2 -2.2 -1.9
H 2.1 1.1 -0.8
H 2.4 -0.4 -1.7
H 1.3 0.9 -2.4
H 0.9 -1.2 4.4
H 2.2 -2.4 4.0
H 2.6 -0.7 4.1

Bond lengths, start to saddle to product (Å; atoms in order): C4–H17 1.09, 1.26, 3.16; O9–C10 1.41, 2.20, 3.58; C4–O9 2.82, 2.73, 1.43; C10–H17 3.48, 1.38, 1.09